Computed reactions and their energies (electronic energies, gas phase; products in contact; closed-shell steps only; ±0.5 kcal/mol)

reaction, reaction energy (kcal/mol)
COC/[O+]=C/C(C)(C)C -> C.CC(C)(C)/C=[O+]/C=O | 4
COC/[O+]=C/C(C)(C)C -> CO[C]/[O+]=C/C(C)(C)C.[H][H] | 65
N[C@]12C[C@@H]1[C@]2(F)Br -> NC1(Br)CC=C1F | -21
N[C@]12C[C@@H]1[C@]2(F)Br -> C=C(N)/C=C(\F)Br | -26
N[C@]12C[C@@H]1[C@]2(F)Br -> C=C/C(N)=C(/F)Br | -25
N[C@]12C[C@@H]1[C@]2(F)Br -> N[C@]1(F)[C@@H]2C[C@@]21Br | -2